Calculated relative energies of isomers, kcal/mol (gas phase, no zero-point energy; best shapes found; ±0.5 kcal/mol)

CC/C(Br)=C/CSC < C=CC(Br)CCSC < CSCCC1(Br)CC1
0, 3, 10

CCC1(C)CCC(=O)C1=O < C/C=C(\C)CCC(=O)C=O ≈ C[C@]12CCO[C@@]1(C=O)CC2 < C/C=C(/C)CCC(O)=C=O
0, 19, 19, 38

C=C1N=C(C)C1Cl < C=C=N/C(C)=C/Cl < C=C1NC(=C)C1Cl < CC1=NC(C)=C1Cl < CC1=CC(CCl)=N1
0, 3, 4, 26, 31

C[C@H]1NCO[C@@H]1ON < C=N[C@H](C)[C@H](O)ON < C/C(=C\ON)NCO < C=CC(ON)OCN
0, 7, 16, 19